[R]CC(Br)C=O ([1,3] hydrogen shift): calculated barriers for 5 substituents R (gas phase, no zero-point energy; closed-shell steps only; lowest routes found; machine-learned potential, ±0.6 kcal/mol)

R = dimethylamino: CN(C)CC(Br)C=O → CN(C)C/C(Br)=C\O

barrier, reaction energy (kcal/mol)
- dimethylamino  44.7  3.0
- carboxy  72.2  9.9
- H  72.3  9.2
- carboxymethyl  72.7  5.0
- aminomethyl  72.9  10.2